[R]C(CO)CO (loss of hydrogen): calculated barriers for 15 substituents R (electronic energies, gas phase; products apart; closed-shell steps only; lowest routes found; from a machine-learned potential)

R = methoxymethyl: COCC(CO)CO → COCC(C=O)CO.[H][H]

barrier, reaction energy (kJ/mol)
hydroxymethyl: 373 ± 1, 107 ± 1
silyl: 380 ± 2, 90 ± 2
methylthio: 383 ± 2, 106 ± 2
trimethylsilyl: 386 ± 3, 87 ± 3
fluoromethyl: 386 ± 2, 103 ± 2
chloromethyl: 390 ± 2, 103 ± 2
propynyl: 391 ± 1, 109 ± 1
trifluoromethoxy: 392 ± 3, 115 ± 3
methoxy: 393 ± 1, 107 ± 1
methoxymethyl: 394 ± 2, 103 ± 1
dimethylphosphino: 396 ± 2, 98 ± 2
ethynyl: 397 ± 1, 104 ± 1
fluoro: 397 ± 2, 118 ± 2
aminomethyl: 399 ± 2, 94 ± 2
acetyl: 399 ± 1, 119 ± 1